Calculated reaction energies (gas phase, electronic energies; reactants and products apart; closed-shell steps only; machine-learned potential, ±2 kJ/mol)

reaction, reaction energy (kJ/mol)
N=C[C@H](O)[C@@H](O)Cl >> Cl.N=CC(O)C=O  +57
N=C[C@H](O)[C@@H](O)Cl >> C=N.O=CC(O)Cl  +97
COCC(C)=N.CP1C(=O)C1S >> C.COCC(=N)SC1C(=O)P1C  -15